Computed activation energies (gas phase, no zero-point energy; relative to separate molecules; closed-shell steps only; machine-learned potential)

**CC(=O)[Si](C)(C)C**
→ C[Si](C)(C)C.[C-]#[O+]: Ea = 2.36 ± 0.02 eV  (loss of carbon monoxide)
→ C=C(O)[Si](C)(C)C: Ea = 2.81 ± 0.02 eV  ([1,3] hydrogen shift)
→ CC(C)=[O+][Si-](C)C: Ea = 2.92 ± 0.02 eV
→ CC1(O)C[Si]1(C)C: Ea = 3.09 ± 0.09 eV
**CC(=O)CC/C=C/S(C)=O**
→ CC(=O)C1CC1[CH-][S+](C)O: Ea = 2.34 ± 0.03 eV
**CC(=O)N/C=C/COC(C)=O**
→ C=CC(NC(C)=O)OC(C)=O: Ea = 1.65 ± 0.03 eV  ([3,3] sigmatropic shift)
→ CC(=O)OC/C=C/N=C(\C)O: Ea = 1.91 ± 0.03 eV  ([1,3] hydrogen shift)
→ CC(=O)N[C@@H]1C=CO[C@]1(C)O: Ea = 3.31 ± 0.03 eV
→ C=C=O.CC(=O)OC/C=C/N: Ea = 3.45 ± 0.03 eV  (loss of ketene)
→ CC(=O)NCC1COC(=O)C1: Ea = 4.25 ± 0.03 eV
**COC(=O)OC(=S)C(=O)Cl**
→ COC(=O)OC1(Cl)SC1=O: Ea = 1.42 ± 0.03 eV
→ COC(=O)C(=S)OC(=O)Cl: Ea = 1.84 ± 0.03 eV
→ COC(=S)C(=O)Cl.O=C=O: Ea = 1.93 ± 0.03 eV  (loss of carbon dioxide)
→ COC(=O)O[C-]1[S+]2OC12Cl: Ea = 2.72 ± 0.09 eV
→ COC1(Cl)OSC(=C=O)O1: Ea = 2.91 ± 0.03 eV
**C1=CCC=C1.CS(=O)(=O)CC=O**
→ CS(=O)(=O)/C=C/OC1C=CCC1: Ea = 1.51 ± 0.04 eV  (addition)
→ CS(=O)(=O)/C=C/OC1CC=CC1: Ea = 1.71 ± 0.04 eV  (addition)
→ CS1(=O)(CC=O)OC2C=CC1C2: Ea = 2.88 ± 0.04 eV  ([4+2] cycloaddition)
**CC(=O)C(=O)O.CNC**
→ CN(C)C(C)(O)C(=O)O: Ea = 1.13 ± 0.03 eV  (addition)
→ CC(=O)C(=O)N(C)C.O: Ea = 1.31 ± 0.03 eV
→ C.CN(C)C(=O)C(=O)O: Ea = 2.63 ± 0.03 eV
**C=C(S)N=N.C=NC1=CC1**
→ N=NC(=S)CCNC1=CC1: Ea = 0.62 ± 0.03 eV  (addition)
→ N=N[C@@]1(S)CN=C2C[C@@H]2C1: Ea = 0.91 ± 0.03 eV  ([4+2] cycloaddition)
→ C=N[C@@]12C[C@@H]1CC(S)=[N+]2[NH-]: Ea = 0.92 ± 0.03 eV  ([3+2] cycloaddition)
**CS[C@@H]1C(C)=C(C)OC[C@H]1C**
→ C=CC.CS/C=C(\C)C(C)=O: Ea = 2.44 ± 0.03 eV  (retro-[4+2] cycloaddition)
→ C[C@@H]1CO[C@@]2(C)CS[C@@H]1[C@H]2C: Ea = 3.57 ± 0.03 eV
→ C=C=C(C)[C@@H](SC)[C@H](C)CO: Ea = 3.58 ± 0.03 eV
**COC(=O)Cc1cccs1**
→ CO/C(O)=C\c1cccs1: Ea = 3.02 ± 0.03 eV  ([1,3] hydrogen shift)
→ COC(=O)/C=C\C=C/C=S: Ea = 3.07 ± 0.09 eV
→ CO/C(O)=C/c1cccs1: Ea = 3.19 ± 0.03 eV  ([1,3] hydrogen shift)
→ CO[C@@H]1C=C2SC=C[C@@H]2O1: Ea = 3.66 ± 0.03 eV
→ COC(=O)/C=C1/CC=CS1: Ea = 3.83 ± 0.03 eV  ([1,3] hydrogen shift)
→ COC(=O)C=C=C/C=C\S: Ea = 4.08 ± 0.03 eV
→ CO[C@@H]1C=C2SC=C[C@H]2O1: Ea = 4.10 ± 0.09 eV
→ COC(=O)/C=C1/C=CCS1: Ea = 4.19 ± 0.03 eV  ([1,5] hydrogen shift)
→ C=C=CC(=S)CC(=O)OC: Ea = 4.63 ± 0.03 eV
**CCC1=C2[C]NOCCC21**
→ CCC1=C(C#N)C1CCO: Ea = 0.68 ± 0.03 eV
→ CCC1=C(C#[NH+])C1CC[O-]: Ea = 0.91 ± 0.09 eV  (ring opening)
→ CCC1=C2C=NOCCC21: Ea = 1.94 ± 0.03 eV  ([1,2] hydrogen shift)
→ CCC1C#CNOC/C=C\1: Ea = 3.17 ± 0.03 eV
**C1=CCC=C1.CC(=O)CO**
→ C[C@@]1(CO)O[C@H]2C=C[C@@H]1C2: Ea = 1.08 ± 0.02 eV  ([4+2] cycloaddition)
→ C/C(=C/O)OC1C=CCC1: Ea = 1.52 ± 0.02 eV  (addition)
→ C=C(CO)OC1C=CCC1: Ea = 1.72 ± 0.02 eV  (addition)
→ C/C(=C/O)OC1CC=CC1: Ea = 1.75 ± 0.02 eV  (addition)
→ C=C(CO)OC1CC=CC1: Ea = 1.90 ± 0.02 eV  (addition)
→ O=C(CO)CC1C=CCC1: Ea = 2.17 ± 0.02 eV  (addition)
→ CC(=O)COC1C=CCC1: Ea = 2.23 ± 0.02 eV  (addition)
**O=C(CC1CO1)[N+](=O)[O-]**
→ O=NOC(=O)CC1CO1: Ea = 1.23 ± 0.03 eV  ([1,2] shift of a group)
→ O=C=CC1CO1.O=NO: Ea = 1.71 ± 0.03 eV
→ C=C=O.O=CCON=O: Ea = 2.16 ± 0.03 eV  (loss of ketene)
→ O=C1CC2OCON1O2: Ea = 2.86 ± 0.03 eV
→ C=C=O.O=NOC1CO1: Ea = 3.68 ± 0.03 eV  (loss of ketene)